Reactions found by calculation (gas phase, no zero-point energy; reactants and products apart; from a machine-learned potential)

O[C:2]1=C=NN=C1.S=C/C=[C:1]1\CN1 → O[C@@:2]1([C@@:1]2(/C=C\[S-])CN2)C#[N+]N=C1 (addition): formed C1–C2; ΔE = -30.9 ± 2.3 kcal/mol; barrier 1.6 ± 2.3 kcal/mol

C(=C1/CN1)/[CH:2]=[S:1].O[C:3]1=[C:4]=NN=C1 → O[C@:3]12C=NN=[C:4]1[S:1][C@H:2]2/C=C1\CN1 ([2+2] cycloaddition): formed S1–C4, C2–C3; ΔE = -67.5 ± 2.2 kcal/mol; barrier 14.8 ± 2.2 kcal/mol


C=C(C)[CH:3]=[CH2:4].Fc1ccc(CC(=[O:1])[OH:2])cc1 → C=C(C)[CH2:3][CH2:4][O:1]C(Cc1ccc(F)cc1)=[O:2] (addition): broken O2–H5; formed O1–C4, H5–C3; ΔE = -12.5 ± 1.1 kcal/mol; barrier 38.9 ± 1.1 kcal/mol

C=C(C)[CH:3]=[CH2:4].O=C(O)[CH2:1]c1ccc(F)c[cH:2]1 → C=C(C)[CH2:3][CH2:4][CH:2]1C=C(F)C=C/C1=[CH:1]\C(=O)O (addition): broken C1–H5; formed C2–C4, H5–C3; ΔE = 6.2 ± 1.1 kcal/mol; barrier 43.6 ± 1.1 kcal/mol


Cl[NH:1][O:2][CH:3]1C=[N:4]OC1 → C1=[CH:3]CO[NH:4]1.Cl[N:1]=[O:2] (fragmentation): broken N1–H5, O2–C3; formed N4–H5; ΔE = 12.3 ± 0.6 kcal/mol; barrier 31.4 ± 0.6 kcal/mol

ClNO[CH:1]1C=N[O:2][CH2:3]1 → ClNO/[C:1](=C/N=[O:2])[CH3:3] (rearrangement): broken C1–H4, O2–C3; formed C3–H4; ΔE = 15.2 ± 0.6 kcal/mol; barrier 79.5 ± 0.6 kcal/mol


C/C(=C/[O:1][F:2])[C@@H:3]1CC[Si@@H](C)O1 → C/C(C=[O:1])=[C:3]1/CC[SiH](C)O1.[FH:2] (loss of hydrogen fluoride): broken O1–F2, C3–H4; formed F2–H4; ΔE = -81.4 ± 0.8 kcal/mol; barrier 8.5 ± 2.1 kcal/mol

C/C([C@@H]1CC[Si@@H](C)O1)=[CH:1]/[O:2][F:3] → CC([C@@H]1CC[Si@@H](C)O1)=[C:1]=[O:2].[FH:3] (loss of hydrogen fluoride): broken C1–H4, O2–F3; formed F3–H4; ΔE = -71.4 ± 0.8 kcal/mol; barrier 19.5 ± 2.1 kcal/mol